Lowest calculated barriers found (gas phase, no zero-point energy; products apart; closed-shell steps only; from a machine-learned potential, ±3 kJ/mol)

Reactant: N#CCCSCC(F)(F)F
Product: F.N#CCCSC=C(F)F
Barrier: 305 kJ/mol
Reaction energy: 125 kJ/mol

Reactant: N#CCCSCC(F)(F)F
Product: C=CC#N.FC(F)(F)CS
Barrier: 306 kJ/mol
Reaction energy: 93 kJ/mol

Reactant: N#CCCSCC(F)(F)F
Product: N=C1CCSC1C(F)(F)F
Barrier: 371 kJ/mol
Reaction energy: -7 kJ/mol

Reactant: N#CCCSCC(F)(F)F
Product: N=C=CCSCC(F)(F)F
Barrier: 384 kJ/mol
Reaction energy: 106 kJ/mol